[1,3] hydrogen shift, calculated (gas phase, no zero-point energy; closed-shell steps only; ±0.7 kcal/mol)

(reaction energy, barrier; kcal/mol)
C=CN(C)C(C)(C)S>>C=C[NH+](C)C(C)(C)[S-]  23.0  33.5
C#CN/C(=N/C)OC(O)O>>C#C/N=C(/NC)OC(O)O  -11.1  38.1
C/C(=C(/N)S)C(C)CO>>C[C@H](C(N)=S)[C@@H](C)CO  -18.3  41.3
CCN1CCC(=S)OC1C>>CCN1CC=C(S)OC1C  7.3  60.4
CC1=C(O)CO[SiH]1C>>C[C@@H]1C(=O)CO[Si@H]1C  -4.0  68.2
CCC(OCNN)C(C)=O>>CCC(O[CH-]N[NH3+])C(C)=O  64.3  73.9